Calculated relative energies of isomers, kcal/mol (gas phase, electronic energies; best shapes found; from a machine-learned potential, ±0.6 kcal/mol)

| isomer | energy |
|---|---|
| C[C@H]1C(=O)NCC[C@H]1C | 0.0 |
| C[C@H]1C(O)=NCC[C@H]1C | 10.1 |
| CC1=C(O)NCCC1C | 21.2 |
| C=CC(C)/C(C)=C(\N)O | 38.8 |
| C=N/C(O)=C(/C)C(C)C | 39.6 |
| CC1=C([O-])[NH2+]CCC1C | 41.9 |

---

| isomer | energy |
|---|---|
| C/C(CN)=C(\Cl)C=N | 0.0 |
| C[C@]1([C@H](Cl)C=N)CN1 | 11.4 |
| C[C@H](CN)[C@]1(Cl)C=N1 | 21.7 |